Retro-[2+2] cycloaddition, calculated (gas phase, electronic energies; products apart; closed-shell steps only)

(barrier, reaction energy; kJ/mol)
- CN1C(=O)OC1(C)CN → CC(=O)CN.CN=C=O: 182 ± 3, +51 ± 3
- CC1(SN2CCO2)CPO1 → C=C(C)SN1CCO1.O=P: 157 ± 3, +94 ± 3
- B/C(Cl)=C\C1CN(C)C1 → B/C(Cl)=C\C=C.C=NC: 262 ± 9, +42 ± 3
- C=C1CC(C=N)(NC)O1 → C=C=C.CNC(=O)C=N: 184 ± 3, +25 ± 3
- C=C(S)C1(C)COC1 → C=C(C)C(=C)S.C=O: 279 ± 2, +28 ± 2
- O=C1ONC2(CCO2)O1 → C=C.O=c1[nH]oc(=O)o1: 231 ± 3, -6 ± 3